Calculated barriers (gas phase, no zero-point energy; relative to separate molecules; closed-shell steps only; ±0.6 kcal/mol)

# C=[N+](C)[O-].CS(=O)c1ccco1

| product | barrier (kcal/mol) |
|---|---|
| CN1CC2C=COC2(S(C)=O)O1 | 18 |
| CN1CC2C=C(S(C)=O)OC2O1 | 20 |
| C=S(=O)(CN(C)O)c1ccco1 | 37 |
| C=NO.C=S(C)(=O)c1ccco1 | 65 |


# CCOC(=O)O

| product | barrier (kcal/mol) |
|---|---|
| CCO.O=C=O | 44 |
| C=C.O=C(O)O | 50 |
| O.O=C1CCO1 | 96 |
| CC=O.O[C]O | 109 |


# O=[O+][O-].c1ccoc1

| product | barrier (kcal/mol) |
|---|---|
| C1=C[C@H]2OOO[C@H]2O1 | 4 |


# C[C@@]1(F)N[C@H](C(O)(O)O)N1

| product | barrier (kcal/mol) |
|---|---|
| C[C@@]1(F)N[C@H](C(=O)O)N1.O | 40 |
| CC(=N)F.N=CC(O)(O)O | 51 |
| CC1(F)NC(=C(O)O)N1.O | 74 |


# CS.O=CS

| product | barrier (kcal/mol) |
|---|---|
| CSC=O.S | 36 |
| CSC(O)S | 38 |
| CSC(=O)S.[H][H] | 73 |


# COC=O.NN

| product | barrier (kcal/mol) |
|---|---|
| CO.NNC=O | 40 |